Addition: 25 computed examples (gas phase, no zero-point energy; relative to separate molecules; closed-shell steps only)

barrier, reaction energy in kcal/mol
- C=NC(=O)NBr.N=C1CNSC1 → N=C1CNSC1C/N=C(\O)NBr: 45.1 ± 0.8, -19.1 ± 0.8
- C#CC(=C)C.C1=CCC=C1 → C=C(C)C(=C)C1=CCC=C1: 75.0 ± 0.6, -40.7 ± 0.4
- C#CCC#C.C=CN(C)C → C#CC=C=CC(C)N(C)C: 29.5 ± 0.7, -24.9 ± 0.7
- C#C.Oc1ccccc1 → C=COc1ccccc1: 52.6 ± 0.4, -30.1 ± 0.4
- C#CC#CC.CP(C)C → C=C(C#CC)CP(C)C: 83.5 ± 2.1, -34.8 ± 0.6
- C#CC#C.O → C#CC(=C)O: 55.4 ± 0.2, -26.8 ± 0.2
- C#CCN.C=CC(=C)OC → C#C[C@H](N)[C@@H](C)C(=C)OC: 49.5 ± 2.1, -23.9 ± 0.7
- B.C#CC#N → BC(=C)C#N: -2.4 ± 0.3, -54.4 ± 0.4
- C#CC(F)F.O=CO → O=CO/C=C/C(F)F: 29.9 ± 0.6, -29.9 ± 0.6
- C#C.c1c[nH]cn1 → C=CC1C=NC=N1: 51.2 ± 0.5, -21.4 ± 0.5
- BO.C#CP(C)C → C=C(BO)P(C)C: 15.0 ± 0.5, -46.2 ± 0.5
- C#CCC(C)=O.O=P(O)(O)O → C=C(CC(C)=O)OP(=O)(O)O: 43.6 ± 0.8, -34.0 ± 0.8
- C#CC=C.CNC → C#CC(C)N(C)C: 47.0 ± 0.5, -20.2 ± 0.5
- BO.C#CC(=O)OC → C=C=C(OC)OBO: 19.3 ± 0.6, -37.0 ± 0.6
- C#CS(C)(=O)=O.O=CO → CS(=O)(=O)/C=C\OC=O: 51.1 ± 0.6, -32.6 ± 0.6
- C#CCO.C=CN(C)C → C#CC(O)CCN(C)C: 83.4 ± 0.8, -20.9 ± 0.6
- C#CO.c1ccoc1 → C#COC1C=COC1: 36.8 ± 0.3, 0.6 ± 0.3
- C#COC.Oc1ccccc1 → CO[C]COc1ccccc1: 51.7 ± 0.5, 12.6 ± 0.5
- C#CCN.c1c[nH]cn1 → NC/C=C/C1C=NC=N1: 52.6 ± 0.6, -19.9 ± 0.6
- C#Cc1cccs1.c1ccncc1 → C#Cc1sccc1C1C=CCN=C1: 59.4 ± 0.9, 7.9 ± 0.9
- BO.C#C → BOC=C: 56.5 ± 0.3, -29.5 ± 0.3
- C#CP(C)C.C=C/C=C/OC → C#CP(C)CC/C=C\COC: 62.8 ± 0.8, -13.1 ± 0.8
- Br.C#CN → C=C(N)Br: 10.2 ± 0.3, -36.6 ± 0.3
- C#Cc1ccc(F)cc1.CBC → C#CC1(B(C)C)C=CC(F)=CC1: 25.9 ± 0.9, 3.7 ± 0.8
- C#C[Si](C)(C)C.C#N → C=C(C#N)[Si](C)(C)C: 69.4 ± 0.6, -36.8 ± 0.6